[1,3] hydrogen shift: 15 computed examples (gas phase, no zero-point energy; closed-shell steps only; from a machine-learned potential)

reaction energy, barrier in kcal/mol
CC(=O)[C@@H](C)NB[C@@H](C)Br>>C/C(O)=C(/C)NBC(C)Br  +9.0 ± 0.7  70.9 ± 0.7
CONC(=O)NSC>>CO/N=C(/O)NSC  +9.1 ± 0.6  45.8 ± 0.6
C=C(N)C(CC)COC(C)C>>CCC(COC(C)C)C(C)=N  -1.7 ± 0.8  65.4 ± 0.8
O=C(O)CNC(=O)NCCO>>O=C(O)C/N=C(/O)NCCO  +21.3 ± 0.8  51.7 ± 0.8
CN(C)NC(=O)Nc1ccc(F)cc1>>CN(C)/N=C(\[O-])[NH2+]c1ccc(F)cc1  +32.3 ± 1.0  48.5 ± 1.0
CN(C)CS(C)=O>>[CH2-][S+](O)CN(C)C  +27.8 ± 0.5  50.4 ± 0.5
C[Si](C)(C)NC(=O)Nc1ccco1>>C[Si](C)(C)[NH2+]/C([O-])=N/c1ccco1  +28.9 ± 0.9  49.4 ± 0.9
O=C(NCF)NC1CO1>>[O-]/C(=N\CF)[NH2+]C1CO1  +34.9 ± 0.6  53.2 ± 0.6
N#CNC(N)=O>>N#C/N=C(\N)O  +5.0 ± 0.4  40.6 ± 0.4
CS(=O)NC(N)=O>>CS(=O)NC(=N)O  +13.3 ± 0.5  48.3 ± 0.5
CSNC(=O)NC(=O)O>>CS/N=C(/O)NC(=O)O  +19.2 ± 0.6  49.8 ± 0.6
CC(=O)NC(=O)NCCO>>C/C([O-])=N/C(=O)[NH2+]CCO  +26.1 ± 0.7  55.8 ± 0.7
NC(=O)NC(=O)O>>N/C(O)=N\C(=O)O  +13.0 ± 0.5  42.6 ± 0.5
N#CNC(=O)Nc1ccc(C(F)(F)F)cc1>>N#C/N=C(\[O-])[NH2+]c1ccc(C(F)(F)F)cc1  +29.1 ± 1.1  49.8 ± 1.1
C/C=C1/OCC1=C=C(N)NF>>C/C=C1/OC/C1=C\C(=N)NF  -21.2 ± 0.8  47.6 ± 0.8